Reactions found by calculation (gas phase, electronic energies; relative to separate molecules; products apart, ions in contact; closed-shell steps only; machine-learned potential, ±5 kJ/mol)

C=[N+:3](C)[O-:4].O=[S:1](Cl)(CB(O)O)=[O:2] → C=[N:3]C.O=[S:1]1(Cl)(CB(O)O)[O:2][O:4]1 (exchange): broken N3–O4; formed S1–O4, O2–O4; ΔE = 282 kJ/mol, barrier 294 kJ/mol

* * *

C[N+](=[CH2:3])[O-:4].Nc1ccc(C[S:1](=O)(Cl)=[O:2])cc1 → CN1[CH2:3][O:2][S:1](=O)(Cl)(Cc2ccc(N)cc2)[O:4]1 ([3+2] cycloaddition): formed S1–O4, O2–C3; ΔE = 95 kJ/mol, barrier 132 kJ/mol

C=[N+](C)[O-:3].Nc1ccc(C[S:1](=O)(=O)[Cl:2])cc1 → C=[N+](C)[O:3][S:1](=O)(=O)Cc1ccc(N)cc1.[Cl-:2] (substitution at sulfur): broken S1–Cl2; formed S1–O3; ΔE = 38 kJ/mol, barrier 163 kJ/mol